Calculated reactions, lowest barriers found (electronic energies, gas phase; products apart; closed-shell steps only)

**NCCN(C=O)CC1CO1**

| product | reaction energy (kcal/mol) | barrier (kcal/mol) | kind |
|---|---|---|---|
| CC(=O)CN(C=O)CCN | -28.6 ± 0.7 | 63.1 ± 2.1 |  |
| NCCN(C=O)/C=C\CO | -12.6 ± 0.7 | 65.1 ± 0.7 |  |
| C=C1CO1.NCC/N=C\O | 40.7 ± 0.7 | 88.1 ± 0.7 |  |
| C=N.CN(C=O)CC1CO1 | 22.4 ± 0.7 | 108.4 ± 0.7 |  |